Computed reactions, easiest found (gas phase, electronic energies; reactants and products apart; closed-shell steps only)

product, barrier, reaction energy (kcal/mol)

**COC1=NCC(=O)C1**
C=C(/N=C\C=O)OC	68.6 ± 0.6	38.2 ± 0.6
COC1=NCC(O)=C1	74.0 ± 0.6	6.8 ± 0.6  ([1,3] hydrogen shift)
C=N/C(=C\C=O)OC	77.6 ± 0.6	27.8 ± 0.6
COC1=NC=C(O)C1	79.1 ± 0.6	12.9 ± 0.6  ([1,3] hydrogen shift)
COC1=CC(=O)CN1	80.8 ± 0.6	1.4 ± 0.6

**C=CC(N)NC.CNC12N=C1N2**
CN[C@@H](N)[C@@H](C)N1C2=N[C@]21NC	32.1 ± 0.8	-21.8 ± 0.8  (addition)

**O=C1CNSC1.O[C@@]12C[C@@H]1CN2**
O[C@]1(O[C@@]23C[C@@H]2CN3)CNSC1	41.1 ± 0.8	-13.2 ± 0.8  (addition)

**CC(=C(N)N)C(C)F**
C/C=C(\C)C(=N)N.F	17.1 ± 0.6	3.4 ± 0.6  (loss of hydrogen fluoride)
C/C(=C(\[NH-])[NH3+])C(C)F	51.4 ± 0.6	38.5 ± 0.6  ([1,3] hydrogen shift)
C[C@H](C(=N)N)[C@@H](C)F	51.9 ± 0.6	-10.3 ± 0.6  ([1,3] hydrogen shift)

**BC(C(=S)CC)=C(F)F**
BC1=C(CC)SC1(F)F	18.6 ± 0.7	-5.5 ± 0.6  (ring closure (ring of 4))
B/C(=C1\SC1C)C(F)F	51.6 ± 0.6	-0.1 ± 0.6
BC(=C=S)C(F)F.C=C	60.2 ± 0.6	20.4 ± 0.6  (loss of ethylene)

**N/C=N/CNCO**
C=O.N/C=N/CN	41.3 ± 0.5	17.9 ± 0.5  (loss of formaldehyde)

**C=C=NC1=C(Br)NC(CN)O1**
C=C=NC(=O)[C-](Br)/[NH+]=C/CN	20.5 ± 0.8	5.3 ± 0.8  (ring opening)
C=C1N=C2O[C@@H](CN)N[C@@]12Br	39.3 ± 0.8	8.1 ± 0.8  (ring closure (ring of 4))
C=C=N[C@@H]1O[C@@H](CN)N=C1Br	40.7 ± 0.8	-8.7 ± 0.8
C=C=N[C@@H]1O[C@H]2CN[C@]1(Br)N2	69.5 ± 0.8	-8.1 ± 0.8

**CCN(OC)C1(N)CCO1**
C=C.CCN(OC)C(N)=O	55.1 ± 0.7	-11.1 ± 0.7  (retro-[2+2] cycloaddition)
CCN(OC)C(=N)CCO	59.0 ± 0.7	-12.2 ± 0.7
CC/N=C(\N)OCCOC	74.3 ± 2.1	-42.0 ± 0.7
CCNOC.NC1=CCO1	76.6 ± 0.7	33.9 ± 0.7

**CC[C@@](O)(OC)[C@](N)(F)OC**
CCC(O)(OC)C(=N)OC.F	40.2 ± 0.8	8.0 ± 0.8  (loss of hydrogen fluoride)
CCC(=O)C(N)(F)OC.CO	46.4 ± 0.8	11.8 ± 0.8  (loss of methanol)
CCC(O)(OC)C(=N)F.CO	62.6 ± 0.8	18.2 ± 0.8  (loss of methanol)
CCC(O)(OC)C(N)=O.CF	76.5 ± 0.8	-3.8 ± 0.8  (loss of fluoromethane)
CC.COC(=O)C(N)(F)OC	86.7 ± 0.8	2.5 ± 0.8  (loss of ethane)

**CC(=O)C(=O)BCC=S**
CC(=O)[BH-](C#[O+])CC=S	14.4 ± 0.6	-17.6 ± 0.6  ([1,2] shift of a group)
CC(=O)C(=O)B/C=C\S	40.1 ± 0.6	-3.3 ± 0.6  ([1,3] hydrogen shift)
C/C(O)=C1\OB1CC=S	65.8 ± 2.1	-3.4 ± 0.7

**C=C(N)[C@@H]1CC[C@H](C)C1**
CC(=N)[C@@H]1CC[C@H](C)C1	63.4 ± 0.6	-4.4 ± 0.6  ([1,3] hydrogen shift)
[CH-]=C([NH3+])[C@@H]1CC[C@H](C)C1	74.9 ± 0.6	70.1 ± 0.6  ([1,3] hydrogen shift)

**CCC1=C(O)CC=C1C**
CCC1=C(C)CC=C1O	34.5 ± 0.4	-1.3 ± 0.4  ([1,5] hydrogen shift)
CCC1=C(C)C=CC1O	36.2 ± 0.4	6.2 ± 0.4  ([1,5] hydrogen shift)
CCC1C(=O)CC=C1C	65.4 ± 0.4	-9.2 ± 0.4
C.C=C1C(=O)CC=C1C	66.3 ± 0.4	6.2 ± 0.4  (loss of methane)
C/C=C(/C)C(=C=O)CC	85.7 ± 0.4	13.3 ± 0.4